Calculated relative energies of isomers, kJ/mol (gas phase, electronic energies; best shapes found; machine-learned potential, ±3 kJ/mol)

| isomer | energy |
|---|---|
| N[C@@H]1N[C@@H](CO)OC1=O | 0 |
| NC(NCC=O)C(=O)O | 18 |
| NC(/N=C/CO)C(=O)O | 26 |
| N[C@H](N[C@H]1CO1)C(=O)O | 92 |
| NC(NC1CO1)=C(O)O | 180 |

---

| isomer | energy |
|---|---|
| C=C/C=C(\C#N)SC | 0 |
| CSC1(C#N)C=CC1 | 59 |
| C=[S+][C-](C#N)/C=C/C | 112 |
| C=C/C=C1\[C]NCS1 | 133 |
| CSC1=CC2CN=C12 | 296 |

---

| isomer | energy |
|---|---|
| N#CC/C=C(/N)NC[SiH2]F | 0 |
| N=C1C[C@H](F)[C@]2(N)[SiH2]CN12 | 187 |
| N#CCC(F)C(=N)[SiH2]CN | 192 |
| N#CC[C@H](F)[C@@]1(N)NC[SiH2]1 | 214 |
| N#CCC(F)/C(N)=[NH+]/C[SiH2-] | 345 |

---

| isomer | energy |
|---|---|
| CCNC(=O)F | 0 |
| NCCC(=O)F | 40 |
| OC1(F)CCN1 | 129 |